Lowest calculated barriers found (electronic energies, gas phase; products apart; closed-shell steps only; machine-learned potential)

reaction, barrier, reaction energy (kcal/mol)
FCBCS >> FBCCS  36.8 ± 0.4  -47.9 ± 0.3
FCBCS >> B=CF.CS  61.1 ± 0.4  59.2 ± 0.3
FCBCS >> C=BCS.F  78.8 ± 0.4  21.0 ± 0.3
CC(N)(N=C=O)SCF >> C/C(N)=N\C(=O)SCF  26.0 ± 0.7  -8.6 ± 0.6
CC(N)(N=C=O)SCF >> CC(=N)SCF.N#CO  29.5 ± 0.6  34.2 ± 0.7
CC(N)(N=C=O)SCF >> C=S.CC(=N)N=C=O.F  34.2 ± 0.7  26.9 ± 0.7
CC(N)(N=C=O)SCF >> C=C(N)SCF.N#CO  43.5 ± 0.7  40.3 ± 0.6
C=C(Cl)[C@@H](O)N(O)C[C@@H](C)Cl >> C=C(Cl)C(O)N(O)/C=C/C.Cl  57.2 ± 0.8  18.2 ± 0.8
CC#C[C@@](C)(CC)[C@@H](C)SN >> C=C.CC=C=C(C)C(C)SN  59.4 ± 0.8  25.3 ± 0.8
CC#C[C@@](C)(CC)[C@@H](C)SN >> C=CSN.CC=C=C(C)CC  62.3 ± 0.8  23.7 ± 0.8
CO[Si@@H]1O[C@@H](C)C[C@H]1C >> C=CC[C@@H](C)[Si@@H](O)OC  63.4 ± 0.6  8.3 ± 0.6
CO[Si@@H]1O[C@@H](C)C[C@H]1C >> C/C=C/[C@@H](C)[Si@@H](O)OC  75.4 ± 0.6  4.5 ± 0.6
CO[Si@@H]1O[C@@H](C)C[C@H]1C >> C=CCC(C)O[SiH2]OC  77.2 ± 0.6  23.9 ± 0.6
CO[Si@@H]1O[C@@H](C)C[C@H]1C >> CCCC(C)[Si](=O)OC  80.8 ± 0.7  12.3 ± 0.6
C=C(CF)C(SF)=C(C)C >> CC1(C)CC(CF)=C1SF  38.2 ± 0.7  5.7 ± 0.7
C=C(CF)C(SF)=C(C)C >> C=C(C)/C(SF)=C(\C)CF  42.6 ± 0.7  0.8 ± 0.7
C=C(CF)C(SF)=C(C)C >> C=C(C)C(=S)C(=C)CF.F  52.2 ± 0.7  -3.4 ± 0.7
C=C(CF)C(SF)=C(C)C >> CC(C)=C1SC1(CF)CF  57.1 ± 2.1  -10.0 ± 0.7
C=C=C1OCONC1=C >> C=C1CC2=C1OCON2  36.4 ± 0.6  -4.8 ± 0.6
C=C=C1OCONC1=C >> C=C=C(OC=O)C(C)=N  36.6 ± 0.8  -55.2 ± 0.7
CC(C)([SiH3])CC=N >> CC1(C)CC=N[SiH2]1.[H][H]  49.4 ± 0.5  2.6 ± 0.5
CC(C)([SiH3])CC=N >> C=C(C)[SiH3].C=CN  59.7 ± 0.5  23.7 ± 0.5
CC(C)([SiH3])CC=N >> C#N.CC(C)(C)[SiH3]  102.2 ± 0.6  7.9 ± 0.5